Lowest calculated barriers found (gas phase, electronic energies; products apart; from a machine-learned potential)

From CC/C=C(/C)C(C)=O
→ C/C=C\C(C)=C(\C)O: activation energy 146 ± 1 kJ/mol   energy change 31 ± 1 kJ/mol
→ CC1=C(C)OC(C)C1: activation energy 261 ± 1 kJ/mol   energy change -13 ± 1 kJ/mol
→ C=C.C=C(C)C(C)=O: activation energy 317 ± 9 kJ/mol   energy change 101 ± 1 kJ/mol

* * *

From CO/C(Br)=C1\O\C1=C(\C)N
→ COC(Br)=C=C([O-])C(C)=[NH2+]: activation energy 94 ± 9 kJ/mol   energy change -65 ± 3 kJ/mol

* * *

From C/C(C#CN)=C(\N)C=O
→ CC1=C=C(N)OC=C1N: activation energy 126 ± 3 kJ/mol   energy change 40 ± 3 kJ/mol
→ CC(=C=CN)C(N)=C=O: activation energy 198 ± 3 kJ/mol   energy change 46 ± 3 kJ/mol
→ C[C@@]1(C#CN)C(=N)[C@H]1O: activation energy 199 ± 3 kJ/mol   energy change 171 ± 3 kJ/mol
→ CC1=C=C(N)C([O-])C1=[NH2+]: activation energy 251 ± 9 kJ/mol   energy change 151 ± 3 kJ/mol